Isomers, calculated energies in kcal/mol (gas phase, electronic energies; best shapes found)

BS/C(=C/F)C1=NC(C)=CC1  0.0
BC1=N[C@@](C)(C=C)[C@@H](F)C1=S  31.0 ± 0.8
C=CC(C)=[N+]=C1[BH2-]S/C1=C/F  36.0 ± 0.8
C=C/C(C)=N\C1=[BH-][SH+]/C1=C/F  50.7 ± 0.8
C=C/C(C)=N/C1=C([C]F)[SH+][BH2-]1  82.7 ± 0.8

---

CC1(Cl)CCC(SN)=N1  0.0
C=C(Cl)C/N=C(\C)SN  25.0 ± 0.6
C=C(Cl)C/N=C(/C)SN  29.8 ± 0.6
C=C(Cl)CNC(=C)SN  32.8 ± 0.6
C=C(SN)N1CC1(C)Cl  43.0 ± 0.6

---

C=CC(F)CO  0.0
OC/C=C\CF  4.7 ± 0.4
FCCC1CO1  11.7 ± 0.4

---

C[C@@H]1C[C@H](C)O[C@@H]1C  0.0
C/C=C(/C)CC(C)O  8.4 ± 0.3
CC[C@@]1(C)C[C@H](C)O1  14.1 ± 0.3
CC[C@]1(C)C[C@@H](O)C1  15.4 ± 0.3

---

N=C(N)C=C=S  0.0
NC(N)=C=C=S  4.5 ± 0.4
NC#CC(N)=S  12.1 ± 0.4
N=C([NH3+])C#C[S-]  33.9 ± 0.4

---

C=CC(=N)Br  0.0
BrC1=CCN1  24.9 ± 0.4
Br[C@@H]1[C@@H]2CN12  38.0 ± 0.4
BrC1=[NH+][CH-]C1  54.3 ± 0.4